Easiest reactions found, calculated (gas phase, no zero-point energy; products apart; closed-shell steps only; from a machine-learned potential, ±0.03 eV)

# COP(C)(=O)OCC1CCC1
- C=P(O)(OC)OCC1CCC1: Ea = 2.86 eV; reaction energy 1.84 eV  ([1,3] hydrogen shift)
- C=O.C[PH](=O)OCC1CCC1: Ea = 4.34 eV; reaction energy 1.99 eV  (loss of formaldehyde)

---

# COP(C)(=O)OCC(N)=O
- COP1(C)(O)OCC(=N)O1: Ea = 2.02 eV; reaction energy 1.05 eV
- COP1(C)(O)OC=C(N)O1: Ea = 2.13 eV; reaction energy 1.45 eV
- COP(C)(=O)OCC(=N)O: Ea = 2.19 eV; reaction energy 0.53 eV  ([1,3] hydrogen shift)
- COP(C)(=O)O/C=C(/N)O: Ea = 2.20 eV; reaction energy 0.83 eV
- COP1(C)(O)NC(=O)CO1: Ea = 2.26 eV; reaction energy 0.91 eV
- C=P1(OC)OCC(N)(O)O1: Ea = 2.50 eV; reaction energy 2.33 eV
- COP1(C)(N)OCC(=O)O1: Ea = 2.64 eV; reaction energy 0.74 eV
- CP1(O)(OCC(N)=O)CO1: Ea = 2.83 eV; reaction energy 2.16 eV
- C=P(O)(OC)OCC(N)=O: Ea = 2.86 eV; reaction energy 1.70 eV  ([1,3] hydrogen shift)
- COP(C)(=O)NC(=O)CO: Ea = 3.06 eV; reaction energy 0.41 eV